[1,3] hydrogen shift, calculated reaction energy and barrier (gas phase, electronic energies; closed-shell steps only; from a machine-learned potential)

(reaction energy, barrier; eV)
O=C=C(Br)C1NS1 | O=C/C(Br)=C1/NS1 | 0.06 ± 0.02 | 2.75 ± 0.02
CC(N)/C(Br)=C\N | C[C@@H](N)[C@H](Br)C=N | -0.06 ± 0.02 | 2.84 ± 0.02
CCC[C@@H]1S[C@@H]1C(C)=O | CCCC1S/C1=C(\C)O | 0.71 ± 0.03 | 2.88 ± 0.03
C=C(CC([O-])C(=O)OC)OC | C=C([CH-]C(O)C(=O)OC)OC | 0.42 ± 0.02 | 1.53 ± 0.02
C=CCC([O-])c1ccc(OC)cc1 | C=C[CH-]C(O)c1ccc(OC)cc1 | 0.34 ± 0.02 | 1.39 ± 0.02
CC(=O)OCCC([SiH3])Cl | C=C(O)OCCC([SiH3])Cl | 1.15 ± 0.03 | 3.31 ± 0.03
C#CC(=C)CC([O-])c1cccs1 | C#C/C([CH2-])=C\C(O)c1cccs1 | 0.41 ± 0.04 | 1.53 ± 0.04
C=CCC([O-])S(C)(=O)=O | C=C[CH-]C(O)S(C)(=O)=O | 0.86 ± 0.03 | 1.75 ± 0.03
C=C(C#N)CC([O-])C(=O)O | C=C(C#N)[CH-]C(O)C(=O)O | 0.16 ± 0.03 | 1.39 ± 0.03
C=C1C(C)C[BH2-]/[N+]1=C(\[SiH3])Br | C=C1[C@@H](C)CBN1[C@@H]([SiH3])Br | -1.58 ± 0.03 | 1.05 ± 0.03
NC(=O)CCC(Cl)Br | N/C(O)=C/CC(Cl)Br | 0.94 ± 0.02 | 2.92 ± 0.02
C/C=C(\N)C(C)Cl | C/C=C(\[NH3+])[C-](C)Cl | 2.73 ± 0.02 | 3.34 ± 0.02
N/C(=C/F)C1=NCCO1 | [NH3+]/C(=[C-]/F)C1=NCCO1 | 2.31 ± 0.03 | 2.68 ± 0.03
NC(=O)C(Cl)CCCCO | N=C(O)C(Cl)CCCCO | 0.54 ± 0.03 | 2.17 ± 0.03
CC#CCCC(Cl)S(C)(=O)=O | C=S(=O)(O)C(Cl)CCC#CC | 2.08 ± 0.03 | 2.83 ± 0.03
CC(=O)C1COCON1C | C/C(O)=C1/COCON1C | 0.72 ± 0.03 | 2.87 ± 0.03
C=C(CC([O-])C(C)C)c1ccc(C#N)cc1 | C=C(CC(O)[C-](C)C)c1ccc(C#N)cc1 | 1.53 ± 0.05 | 2.09 ± 0.05
COC(Cl)CCS(C)(=O)=O | C=S(=O)(O)CCC(Cl)OC | 2.03 ± 0.03 | 2.79 ± 0.03
COC(Cl)CCS(C)(=O)=O | COC(Cl)CC=S(C)(=O)O | 1.97 ± 0.03 | 2.88 ± 0.03
C=CCC([O-])C(C)C | C=C[CH-]C(O)C(C)C | 0.31 ± 0.01 | 1.35 ± 0.02
C=CCC([O-])COC | C=CCC(O)[CH-]OC | 1.16 ± 0.01 | 1.76 ± 0.01
CNN(C)CC(=O)[SiH3] | CNN(C)CC(O)=[SiH2] | 1.01 ± 0.02 | 2.74 ± 0.02
CC(=O)CCC(Cl)CCO | C/C(O)=C\CC(Cl)CCO | 0.57 ± 0.03 | 3.22 ± 0.03
C=C(CC([O-])[Si](C)(C)C)S(C)(=O)=O | C=C([CH-]C(O)[Si](C)(C)C)S(C)(=O)=O | 0.22 ± 0.04 | 1.45 ± 0.04
NC(=O)C(Cl)CCC=O | N=C(O)C(Cl)CCC=O | 0.63 ± 0.03 | 2.14 ± 0.03